[R]CC(=O)O with hydrogen bromide: calculated barriers against R (gas phase, electronic energies; reactants and products apart; lowest routes found)

R = 4-pyridyl: Br.O=C(O)Cc1ccncc1 → O.O=C(Br)Cc1ccncc1

| R | barrier (eV) | reaction energy (eV) |
|---|---|---|
| methyl | 1.13 ± 0.02 | 0.32 ± 0.02 |
| cyclopropyl | 1.14 ± 0.02 | 0.31 ± 0.03 |
| allyl | 1.14 ± 0.03 | 0.33 ± 0.03 |
| carbamoyl | 1.15 ± 0.02 | 0.42 ± 0.03 |
| 2-hydroxyethyl | 1.16 ± 0.03 | 0.34 ± 0.03 |
| mercapto | 1.17 ± 0.02 | 0.33 ± 0.02 |
| 4-pyridyl | 1.18 ± 0.03 | 0.34 ± 0.03 |
| H | 1.20 ± 0.02 | 0.34 ± 0.02 |
| trifluoromethoxy | 1.30 ± 0.03 | 0.37 ± 0.03 |
| chloromethyl | 1.31 ± 0.02 | 0.37 ± 0.02 |
| carboxy | 1.33 ± 0.02 | 0.41 ± 0.03 |
| trifluoromethyl | 1.39 ± 0.03 | 0.40 ± 0.03 |
| cyano | 1.40 ± 0.02 | 0.41 ± 0.02 |